Loss of ethane: 6 computed examples (gas phase, electronic energies; products apart; closed-shell steps only; ±0.6 kcal/mol)

barrier, reaction energy in kcal/mol
CCC(=S)CCS>>CC.S=C1CCS1  81  12
CCC(CN)NCCl>>CC.NC/C=[NH+]/[CH-]Cl  90  52
CCC(O)(F)C(Br)=C=C=O>>CC.O=C=C=C(Br)C(=O)F  91  13
CC[C@@H](O)[C@]1(C)CC(C)=N1>>CC.CC1=NC(C)(C=O)C1  94  17
CC/C=[N+](\[BH2-]/C(F)=N\C)CC>>CC.CC[N+]#C[BH2-]/C(F)=N\C  100  25
CCC(N)OCCBr>>CC.N=COCCBr  101  11